Computed reactions and their energies (gas phase, no zero-point energy; relative to separate molecules; products apart, ions in contact; closed-shell steps only)

Reactant: C=C(/N=C/C)C1=CC1
Product: CC1CC(C2=CC2)=N1
Reaction energy: +5.0 ± 0.6 kcal/mol

Reactant: C=C(/N=C/C)C1=CC1
Product: C[C]/N=C(\C)C1=CC1
Reaction energy: +24.6 ± 0.6 kcal/mol

Reactant: C=C(/N=C/C)C1=CC1
Product: C/C=N/C(C)=C1C=C1
Reaction energy: +8.7 ± 0.6 kcal/mol

Reactant: C=C(/N=C/C)C1=CC1
Product: C=C/N=C(\C)C1=CC1
Reaction energy: +0.9 ± 0.6 kcal/mol


Reactant: C#CSCPO.CC1CN=NO1
Product: C#CSCP(O)OC(C)CN=N
Reaction energy: -40.2 ± 0.8 kcal/mol

Reactant: C#CSCPO.CC1CN=NO1
Product: C#CSCP(O)N1CC(C)ON1
Reaction energy: -12.0 ± 0.8 kcal/mol

Reactant: C#CSCPO.CC1CN=NO1
Product: CC1C=NN(/C=C/SCPO)O1
Reaction energy: -23.3 ± 0.8 kcal/mol

Reactant: C#CSCPO.CC1CN=NO1
Product: C#C[S-].CC1CN=[N+](CPO)O1
Reaction energy: +27.6 ± 0.8 kcal/mol


Reactant: CCNCNO
Product: CCNC[NH2+][O-]
Reaction energy: +17.9 ± 0.4 kcal/mol

Reactant: CCNCNO
Product: CCNC=N.O
Reaction energy: -37.9 ± 0.4 kcal/mol

Reactant: CCNCNO
Product: C=NCC.NO
Reaction energy: +17.3 ± 0.4 kcal/mol

Reactant: CCNCNO
Product: C=C.NCNO
Reaction energy: +18.5 ± 0.4 kcal/mol

Reactant: CCNCNO
Product: C.C1NCON1
Reaction energy: +9.2 ± 0.4 kcal/mol


Reactant: C/C=C1\NCO1.C1NCO1
Product: CCC1(N2COC2)NCO1
Reaction energy: -28.5 ± 0.7 kcal/mol


Reactant: CO[C@@H](Cl)N(OP)[C@@H](C)O
Product: CO[C@@H](Cl)N([PH2]=O)[C@@H](C)O
Reaction energy: -64.2 ± 0.7 kcal/mol

Reactant: CO[C@@H](Cl)N(OP)[C@@H](C)O
Product: COC(Cl)/N=C(\C)O.OP
Reaction energy: -33.5 ± 0.7 kcal/mol

Reactant: CO[C@@H](Cl)N(OP)[C@@H](C)O
Product: C=CN(OP)C(Cl)OC.O
Reaction energy: +16.4 ± 0.7 kcal/mol


Reactant: C=CC1CC(O)=NOC(=O)O1
Product: C=CC1CC(=O)NOC(=O)O1
Reaction energy: -5.8 ± 0.8 kcal/mol

Reactant: C=CC1CC(O)=NOC(=O)O1
Product: C=C=CC/C(O)=N\OC(=O)O
Reaction energy: +8.5 ± 0.8 kcal/mol

Reactant: C=CC1CC(O)=NOC(=O)O1
Product: O=C1OC2CCN(O1)C(=O)C2
Reaction energy: -9.3 ± 0.8 kcal/mol

Reactant: C=CC1CC(O)=NOC(=O)O1
Product: C=CC(C)OC(=O)ON=C=O
Reaction energy: +5.3 ± 0.8 kcal/mol


Reactant: C=C(C)C(N)N.O=C=CC1=CC1
Product: C[C@@]1(C(N)N)CC(=O)C=C2C[C@H]21
Reaction energy: -52.0 ± 0.8 kcal/mol

Reactant: C=C(C)C(N)N.O=C=CC1=CC1
Product: CC(CC1(C=C=O)CC1)=C(N)N
Reaction energy: -52.7 ± 0.8 kcal/mol

Reactant: C=C(C)C(N)N.O=C=CC1=CC1
Product: C[C@@]1(C(N)N)C[C@H]2CC2=CC1=O
Reaction energy: -50.3 ± 0.8 kcal/mol

Reactant: C=C(C)C(N)N.O=C=CC1=CC1
Product: CC(COC#CC1=CC1)C(N)N
Reaction energy: +17.3 ± 0.8 kcal/mol


Reactant: C/C=C(\C)C(C)(C)S
Product: CCC1(C)SC1(C)C
Reaction energy: -5.6 ± 0.6 kcal/mol

Reactant: C/C=C(\C)C(C)(C)S
Product: CC(C)=C(C)C(C)S
Reaction energy: +0.1 ± 0.6 kcal/mol

Reactant: C/C=C(\C)C(C)(C)S
Product: C=C(C)/C(C)=C/C.S
Reaction energy: +17.2 ± 0.6 kcal/mol

Reactant: C/C=C(\C)C(C)(C)S
Product: C/C=C\C.CC(C)=S
Reaction energy: +19.8 ± 0.6 kcal/mol


Reactant: C=C1CNPS1.CN1[SiH2]C1=O
Product: CN1[SiH2]C1(O)CC1=CNPS1
Reaction energy: -6.3 ± 0.8 kcal/mol


Reactant: C1=CCCSC=1.[O-]C12O[S+]1N2Cl
Product: O=C1C2CCSC=C2S(=O)N1Cl
Reaction energy: -82.3 ± 0.8 kcal/mol


Reactant: O=C1CCC(=O)C1Cl
Product: O=C1CC/C(=C\Cl)O1
Reaction energy: -2.8 ± 0.6 kcal/mol

Reactant: O=C1CCC(=O)C1Cl
Product: O=C1CC[C@@]2(Cl)O[C@@H]12
Reaction energy: +18.8 ± 0.6 kcal/mol

Reactant: O=C1CCC(=O)C1Cl
Product: O=C1CCC(O)=C1Cl
Reaction energy: -6.4 ± 0.6 kcal/mol

Reactant: O=C1CCC(=O)C1Cl
Product: O=C=CC/C(O)=C\Cl
Reaction energy: +27.8 ± 0.6 kcal/mol

Reactant: O=C1CCC(=O)C1Cl
Product: O=C=CC/C(O)=C/Cl
Reaction energy: +24.1 ± 0.6 kcal/mol

Reactant: O=C1CCC(=O)C1Cl
Product: O=C1CC=C(O)C1Cl
Reaction energy: +5.5 ± 0.6 kcal/mol

Reactant: O=C1CCC(=O)C1Cl
Product: CCC(=O)C(Cl)=C=O
Reaction energy: +16.8 ± 0.6 kcal/mol

Reactant: O=C1CCC(=O)C1Cl
Product: O=C=CCC(=O)CCl
Reaction energy: +18.4 ± 0.6 kcal/mol


Reactant: C=c1ncn(C)oc(=C)s1.S=C=CC(=S)Br
Product: C=C1ON(C)C=NC(C)(SC#CC(=S)Br)S1
Reaction energy: -5.0 ± 1.1 kcal/mol